Computed reactions, easiest found (gas phase, electronic energies; products apart; ±0.03 eV)

reaction, barrier, reaction energy (eV)
C/N=C(\F)[C]NBr >> Br.C/N=C(\F)C#N  0.27  -1.61
C/N=C(\F)[C]NBr >> C/N=C(F)/C=N\Br  1.78  -1.00
CC(C)(O)C(=N)C(N)=O >> CC(C)(O)C(=N)C(=N)O  2.17  +0.71
CC(C)(O)C(=N)C(N)=O >> CC(C)=O.N=C=C(N)O  2.66  +2.61
CC(C)(O)C(=N)C(N)=O >> C=C(C)C(=N)C(N)=O.O  3.19  +0.75
CC(C)(O)C(=N)C(N)=O >> C.CC(=O)C(=N)C(N)=O  3.76  +0.46
CC(C)(O)C(=N)C(N)=O >> CC(C)=O.N=CC(N)=O  4.00  +0.70